Computed reactions, easiest found (electronic energies, gas phase; products apart; closed-shell steps only; from a machine-learned potential, ±0.4 kcal/mol)

From C[C@@H]1CC[C@]2(O)[C@H]1[C@H]2C

| product | reaction energy (kcal/mol) | barrier (kcal/mol) | kind |
|---|---|---|---|
| C[C@@H]1CCC(=O)[C@H](C)C1 | -29.3 | 64.4 |  |
| C[C@H]1C2=C1[C@H](C)CC2.O | 56.2 | 89.6 | loss of water |